Calculated reactions, lowest barriers found (gas phase, electronic energies; relative to separate molecules; ±3 kJ/mol)

Reactions of C=C1C2C(=O)N12.CC(C)=NCBr
- C=C1N=C([O-])C1[N+](CBr)=C(C)C: Ea = -22 kJ/mol; ΔE -140 kJ/mol


Reactions of C=C=C(NO)OO
- C=C/C(=[NH+]\[O-])OO: Ea = 79 kJ/mol; ΔE -79 kJ/mol
- C=C/C(=N/O)OO: Ea = 175 kJ/mol; ΔE -138 kJ/mol


Reactions of C/C=N/SC(C)C(O)=S
- C/C=N/[SH+]C(C)C(=O)[S-]: Ea = 169 kJ/mol; ΔE 140 kJ/mol
- CC1=C(O)SC(C)NS1: Ea = 182 kJ/mol; ΔE 2 kJ/mol
- CCN1SC(=O)C(C)S1: Ea = 250 kJ/mol; ΔE -7 kJ/mol
- C/C=N/S/C(C)=C(\O)S: Ea = 255 kJ/mol; ΔE 45 kJ/mol
- C=CNSC(C)C(O)=S: Ea = 280 kJ/mol; ΔE 29 kJ/mol


Reactions of O=C=C1CSCCC1O
- O=CCCSCC#CO: Ea = 224 kJ/mol; ΔE 164 kJ/mol
- C=C1C(=O)SCCC1O: Ea = 233 kJ/mol; ΔE -34 kJ/mol
- C=C(C=O)C(O)CC=S: Ea = 243 kJ/mol; ΔE 87 kJ/mol
- O=C=CCSCCC=O: Ea = 257 kJ/mol; ΔE 55 kJ/mol
- C=CC(O)C(=C=O)CS: Ea = 341 kJ/mol; ΔE 90 kJ/mol
- CCSCC(=C=O)C=O: Ea = 370 kJ/mol; ΔE 22 kJ/mol